Isomers, calculated energies in kcal/mol (gas phase, electronic energies; best shapes found; machine-learned potential, ±0.7 kcal/mol)

C[SiH2][C@@H]1O[C@@](C)(SN)CC1=O < C[SiH2][C@@H]1O[C@](C)(SN)CC1=O < C=C(C)SNC(=O)C(O)[SiH2]C < C[SiH2][C@@H]1OC[C@@H](SN)CC1=O < C[SiH2][C@@H]1OC[C@H](SN)CC1=O < C=C(CC(=O)C(O)[SiH2]C)SN < C[SiH2][C@@H](O)C(=O)C[C@@]1(C)NS1 < C=C(/C=C(\O)C(O)[SiH2]C)SN
0.0, 1.8, 3.2, 7.0, 7.4, 12.3, 13.9, 21.4

CCC(CCl)COC(C)=O < C[C@@]1(O)CC[C@@H](CO)[C@@H]1Cl < CC(=O)CCC(CO)CCl < C/C(O)=C\CC(CO)CCl < C=C(O)CCC(CO)CCl
0.0, 4.6, 12.1, 22.4, 24.0

C/N=C1/CCN1C < C/N=C/[C]N(C)C < CN(C)C1=CN1C < [CH2-][N+]1=C(N(C)C)C1
0.0, 34.5, 57.3, 66.5

C=C(C)CC#C/C(N)=C\N < C=C(C)CC#CC(N)C=N < C[C@@H]1CC#C[C@@H](C=N)NC1
0.0, 5.7, 16.5

C=N[C@@H]1[OH+][BH2-][C@@H]1C(=O)CC < B/C=C(\CC)ON(C)C=O < B[C@@H]1/C(=C/C)ON(C)[C@@H]1O < [BH2-]=C1/C(=C/C)O[NH+](C)C1O
0.0, 29.7, 41.0, 58.3

COC(=O)C(F)CCC#N < CCC(F)(C#N)C(=O)OC < COC(=O)C1(F)CCC1=N < CO/C(O)=C(\F)CC=C=N
0.0, 6.2, 21.4, 57.2

CCCOP(C)C < CC(CO)P(C)C < CCC(O)P(C)C
0.0, 9.8, 9.9

C=C1CCC(Cl)=C1C < C=C(Cl)C(C)=C1CC1 < C=CC1=C(C)C1(C)Cl < C/C(Cl)=C(/C)C1=CC1 < CC(=C1C=C1)C(C)Cl
0.0, 38.7, 42.7, 49.7, 58.7

O=C(Cl)C1(Cl)CC1 < O=C1CCC1(Cl)Cl < O=CC1CC1(Cl)Cl < OC1=CCC1(Cl)Cl < ClC(Cl)=C1CCO1
0.0, 4.1, 14.3, 15.0, 23.9

CN1CCC1=S < CN1CC1C=S < CN1CC12CS2 < CN1C/C1=C/S ≈ SCC12CN1C2 < CNCC1=CS1
0.0, 26.6, 33.0, 37.2, 37.2, 47.5